Calculated start, saddle point and product (electronic energies, gas phase; machine-learned potential, ±0.3 kcal/mol)

C#CC(C=C)CC → C=C.C=C=CC=C (loss of ethylene)

Start (Å)
C 0.383 -0.214 2.650
C 0.235 0.064 1.486
C 0.080 0.376 0.061
C 1.387 0.857 -0.511
C 1.541 2.026 -1.126
C -0.440 -0.845 -0.714
C -1.806 -1.310 -0.236
H 0.514 -0.446 3.678
H -0.655 1.181 -0.033
H 2.225 0.176 -0.411
H 2.492 2.322 -1.544
H 0.716 2.720 -1.225
H 0.289 -1.652 -0.621
H -0.482 -0.569 -1.769
H -1.773 -1.606 0.811
H -2.151 -2.163 -0.820
H -2.544 -0.514 -0.337

Saddle point (Å), 56.5 kcal/mol above the start
C -0.512 -0.426 2.209
C 0.059 0.447 1.495
C 0.253 0.887 0.210
C 1.573 0.749 -0.429
C 1.999 1.538 -1.417
C -0.917 -0.519 -0.833
C -1.556 -1.471 -0.021
H -0.643 -0.711 3.233
H -0.293 1.779 -0.079
H 2.195 -0.064 -0.071
H 2.964 1.387 -1.879
H 1.394 2.358 -1.779
H -0.071 -0.831 -1.427
H -1.512 0.267 -1.274
H -1.123 -1.122 1.284
H -1.179 -2.486 -0.029
H -2.622 -1.378 0.142

Product (Å), +20.0 kcal/mol from the start
C -0.422 -0.248 2.211
C 0.068 0.580 1.329
C 0.566 1.404 0.433
C 1.827 1.169 -0.259
C 2.333 2.006 -1.171
C -1.409 -1.261 -1.163
C -2.112 -2.270 -0.654
H -0.184 -0.147 3.262
H 0.015 2.303 0.184
H 2.359 0.260 -0.003
H 3.269 1.798 -1.664
H 1.818 2.920 -1.438
H -0.366 -1.372 -1.423
H -1.855 -0.292 -1.334
H -1.075 -1.054 1.902
H -1.666 -3.238 -0.480
H -3.154 -2.154 -0.393

Bond lengths, start to saddle to product (Å; atoms in order): C3–C6 1.54, 2.11, 3.68; C7–H15 1.09, 1.42, 3.01; C1–H15 3.16, 1.31, 1.08


OCCF.[Br-] → OCCBr.[F-] (substitution at carbon)

Start (Å)
C 0.682 -0.035 -0.228
O 1.001 -1.236 -0.929
C -0.797 0.091 -0.013
F -1.423 0.046 -1.284
H 1.046 0.835 -0.781
H 1.167 -0.057 0.744
H 0.411 -1.262 -1.685
H -1.049 1.026 0.474
H -1.187 -0.743 0.563
Br 0.130 1.305 3.110

Saddle point (Å), 26.4 kcal/mol above the start
C 0.823 -0.014 -0.104
O 0.923 -1.107 -0.984
C -0.610 0.203 0.345
F -1.345 -0.312 -1.428
H 1.175 0.914 -0.570
H 1.445 -0.217 0.762
H 0.065 -1.033 -1.469
H -1.138 1.109 0.139
H -1.160 -0.629 0.744
Br -0.199 1.052 2.533

Product (Å), +13.4 kcal/mol from the start
C 0.814 -0.088 0.036
O 0.642 -0.945 -1.039
C -0.514 0.046 0.761
F -1.094 0.199 -2.208
H 1.142 0.917 -0.267
H 1.567 -0.489 0.723
H -0.120 -0.482 -1.639
H -1.255 0.502 0.111
H -0.858 -0.907 1.145
Br -0.342 1.216 2.343

Changing bonds at start, saddle and product (Å; atoms numbered as listed): C3–F4 1.42, 1.99, 3.03; C3–Br10 3.48, 2.38, 1.98